Computed reactions, easiest found (electronic energies, gas phase; products apart; closed-shell steps only; ±3 kJ/mol)

CC[C@H](OC)[C@@H](S)C#N
→ CC/C=C(/S)C#N.CO: Ea = 233 kJ/mol   reaction energy 57 kJ/mol
→ C/C=C/OC.N=C=CS: Ea = 277 kJ/mol   reaction energy 193 kJ/mol
→ CC[C@H](OC)[C@H]1SC1=N: Ea = 288 kJ/mol   reaction energy 67 kJ/mol
→ CO[C@@H]1[C@@H](S)[C]N[C@H]1C: Ea = 379 kJ/mol   reaction energy 140 kJ/mol
→ CO[C@H]1CCC(=N)[C@@H]1S: Ea = 400 kJ/mol   reaction energy -10 kJ/mol